Calculated start, saddle point and product (gas phase, no zero-point energy; from a machine-learned potential, ±0.03 eV)

C/C=C(\C=O)C(O)=C=CN → C=C/C(=C\O)C(O)=C=CN ([1,5] hydrogen shift)

Start (Å)
C 2.2 1.8 -0.4
C 1.1 0.8 -0.1
C -0.1 1.0 0.4
C -0.7 2.4 0.6
O -0.0 3.4 0.8
C -1.1 -0.1 0.6
O -1.9 0.2 1.7
C -1.1 -1.2 -0.1
C -1.0 -2.3 -0.9
N -0.1 -3.3 -0.7
H 2.7 1.5 -1.3
H 2.9 1.9 0.4
H 1.7 2.8 -0.6
H 1.4 -0.2 -0.2
H -1.8 2.4 0.7
H -2.6 -0.5 1.7
H -1.6 -2.3 -1.7
H 0.3 -3.4 0.2
H -0.5 -4.2 -1.0

Saddle point (Å), 1.29 eV above the start
C 2.0 1.8 -0.6
C 1.0 0.8 -0.5
C -0.1 1.0 0.4
C -0.4 2.3 0.7
O 0.3 3.3 0.5
C -1.1 -0.1 0.6
O -2.1 0.3 1.4
C -1.0 -1.3 0.0
C -0.8 -2.4 -0.6
N -0.0 -3.5 -0.2
H 2.7 1.8 -1.5
H 2.5 2.1 0.3
H 1.2 2.9 -0.3
H 0.9 0.0 -1.2
H -1.4 2.5 1.1
H -2.7 -0.5 1.4
H -1.2 -2.6 -1.6
H 0.2 -3.5 0.8
H -0.4 -4.4 -0.5

Product (Å), 0.18 eV from the start
C 2.2 1.4 -0.5
C 0.9 0.9 -0.7
C -0.2 1.1 0.2
C -0.5 2.3 0.7
O 0.2 3.4 0.5
C -1.1 -0.0 0.5
O -2.1 0.3 1.3
C -0.9 -1.2 -0.0
C -0.7 -2.4 -0.6
N 0.1 -3.4 -0.2
H 2.9 1.2 -1.3
H 2.4 1.9 0.4
H 0.9 3.3 -0.1
H 0.7 0.3 -1.6
H -1.3 2.5 1.4
H -2.6 -0.5 1.5
H -1.2 -2.6 -1.6
H 0.4 -3.4 0.8
H -0.2 -4.3 -0.4

Bond lengths, start to saddle to product (Å; atoms in order): C1–H13 1.08, 1.35, 2.32; O5–H13 2.29, 1.27, 0.97


CS(=O)COC=O → [CH2-][S+]1COC(O)O1

Start (Å)
C 0.3 0.9 0.8
O -0.8 1.6 0.3
C -1.1 1.4 -1.0
O -0.4 0.8 -1.7
S -0.3 -0.8 1.2
C 0.8 -1.7 0.0
O -1.6 -0.9 0.6
H 1.1 0.9 0.1
H 0.7 1.4 1.7
H -2.0 1.9 -1.2
H 1.9 -1.5 0.4
H 0.7 -1.3 -1.0
H 0.6 -2.7 0.1

Saddle point (Å), 2.06 eV above the start
C 0.5 0.9 1.0
O -0.5 1.6 0.3
C -1.2 0.8 -0.6
O -0.4 0.3 -1.6
S -0.2 -0.8 1.1
C 0.8 -1.5 -0.2
O -1.6 -0.4 0.3
H 1.4 0.9 0.4
H 0.6 1.4 1.9
H -2.1 1.2 -0.9
H 1.8 -1.3 0.1
H 0.2 -0.6 -1.2
H 0.6 -2.6 -0.2

Product (Å), 1.10 eV from the start
C 0.4 0.9 0.9
O -0.5 1.6 0.3
C -1.2 0.8 -0.6
O -0.3 0.7 -1.7
S -0.2 -0.9 1.1
C 1.1 -1.7 0.6
O -1.5 -0.4 -0.1
H 1.4 0.8 0.3
H 0.6 1.2 1.9
H -2.1 1.4 -0.9
H 1.8 -1.3 -0.2
H -0.5 -0.2 -2.1
H 1.0 -2.8 0.8

Changing bonds at start, saddle and product (Å; atoms numbered as listed): C6–H12 1.09, 1.47, 3.51; C3–O7 2.87, 1.52, 1.37; O4–H12 2.45, 1.16, 0.96